Calculated start, saddle point and product (electronic energies, gas phase; from a machine-learned potential, ±3 kJ/mol)

COCC(=S)C(C)(C)N → CO/C=C(/S)C(C)(C)N ([1,3] hydrogen shift)

Start (Å)
C 2.3 1.1 2.1
O 1.0 0.8 1.7
C 0.9 -0.5 1.1
C -0.6 -0.7 0.6
S -1.7 -1.2 1.7
C -0.8 -0.3 -0.8
C -0.3 1.1 -1.1
C -2.3 -0.4 -1.2
N -0.0 -1.3 -1.6
H 2.6 0.4 2.8
H 2.3 2.1 2.5
H 3.0 1.1 1.2
H 1.1 -1.2 1.9
H 1.6 -0.6 0.3
H 0.8 1.1 -0.9
H -0.8 1.8 -0.5
H -0.5 1.3 -2.2
H -2.7 -1.4 -1.0
H -2.4 -0.2 -2.3
H -2.9 0.3 -0.6
H -0.5 -2.2 -1.6
H 0.0 -1.0 -2.6

Saddle point (Å), 233 kJ/mol above the start
C 2.5 1.1 1.7
O 1.2 1.0 1.3
C 0.7 -0.3 1.3
C -0.3 -0.8 0.5
S -1.0 -2.1 1.3
C -0.8 -0.3 -0.9
C -0.2 1.0 -1.3
C -2.3 -0.1 -0.8
N -0.4 -1.3 -1.8
H 2.7 0.8 2.7
H 2.8 2.2 1.6
H 3.2 0.6 1.0
H 0.0 -1.2 2.2
H 1.5 -1.1 1.5
H 0.9 1.0 -1.3
H -0.4 1.8 -0.6
H -0.5 1.3 -2.3
H -2.8 -1.1 -0.6
H -2.7 0.2 -1.8
H -2.6 0.6 -0.1
H -0.8 -2.2 -1.6
H -0.7 -1.0 -2.7

Product (Å), 15 kJ/mol from the start
C 2.5 1.3 1.6
O 1.1 1.1 1.1
C 0.7 -0.1 1.3
C -0.2 -0.8 0.5
S -0.8 -2.4 1.0
C -0.7 -0.3 -0.8
C -0.0 0.9 -1.4
C -2.2 -0.0 -0.7
N -0.5 -1.4 -1.8
H 2.5 1.0 2.6
H 2.7 2.4 1.5
H 3.2 0.7 1.0
H -0.0 -2.5 2.1
H 1.0 -0.6 2.2
H 1.0 0.8 -1.5
H -0.2 1.8 -0.8
H -0.4 1.1 -2.4
H -2.8 -0.9 -0.3
H -2.7 0.3 -1.6
H -2.4 0.8 0.1
H -0.9 -2.3 -1.5
H -0.9 -1.1 -2.7

Bond lengths, start to saddle to product (Å; atoms in order): C3-H13 1.09, 1.47, 2.58; S5-H13 2.79, 1.68, 1.34


C=C/N=N/C#CC(N)CO → C=C/N=N/C=C=CN.C=O (loss of formaldehyde)

Start (Å)
C 1.6 4.4 -0.0
C 0.6 3.7 -0.5
N 0.6 2.3 -0.3
N -0.5 1.8 -0.8
C -0.6 0.4 -0.6
C -0.8 -0.8 -0.5
C -1.0 -2.2 -0.3
N -2.0 -2.4 0.6
C 0.4 -2.8 0.1
O 0.8 -2.2 1.4
H 1.7 5.4 -0.2
H 2.4 3.9 0.6
H -0.2 4.1 -1.1
H -1.2 -2.7 -1.3
H -2.2 -3.4 0.7
H -1.7 -2.1 1.6
H 0.3 -3.8 0.3
H 1.1 -2.6 -0.7
H 1.0 -1.2 1.2

Saddle point (Å), 184 kJ/mol above the start
C 1.8 4.2 0.5
C 0.8 3.5 -0.0
N 0.8 2.1 0.1
N -0.2 1.6 -0.5
C -0.3 0.2 -0.3
C -1.0 -0.7 -0.7
C -1.2 -2.1 -0.7
N -2.3 -2.6 0.1
C 0.5 -2.5 0.1
O 1.1 -1.6 0.7
H 1.9 5.2 0.4
H 2.6 3.6 1.1
H 0.0 3.9 -0.6
H -1.1 -2.7 -1.6
H -2.3 -3.6 0.2
H -2.4 -2.1 1.0
H 0.1 -3.3 0.7
H 1.0 -2.9 -0.8
H 0.6 -0.5 0.3

Product (Å), 33 kJ/mol from the start
C 1.4 4.4 0.2
C 0.6 3.5 -0.2
N 0.8 2.1 0.1
N -0.1 1.4 -0.3
C 0.2 0.0 -0.0
C -0.7 -0.9 -0.4
C -1.5 -1.8 -0.8
N -2.7 -2.2 -0.1
C 1.3 -3.1 0.6
O 2.0 -2.5 1.3
H 1.3 5.5 -0.0
H 2.3 4.1 0.7
H -0.3 3.7 -0.8
H -1.4 -2.3 -1.7
H -2.9 -3.2 -0.2
H -2.7 -1.9 0.9
H 0.4 -3.7 1.0
H 1.5 -3.2 -0.5
H 1.1 -0.2 0.5

Bond lengths, start to saddle to product (Å; atoms in order): C7-C9 1.53, 1.99, 3.39; O10-H19 0.96, 1.27, 2.56; C5-H19 2.89, 1.30, 1.09